Computed reactions and their energies (gas phase, no zero-point energy; products apart; ±0.6 kcal/mol)

O=C=C=C=[C:1]1N[O:2]1>>O=C=C=C=[C:1]=[NH+][O-:2]
broken C1–O2
energy change -11.8 kcal/mol

CS[CH:3]([O:2]C(C)=[CH2:1])[CH3:4]>>CC([CH3:1])=[O:2].CS[CH:3]=[CH2:4]
broken O2–C3, C4–H5; formed C1–H5
energy change 4.3 kcal/mol

C=C(C)[O:1][CH:2](SC)[CH3:3]>>C=C(C)[OH:1].CS[CH:2]=[CH2:3]
broken O1–C2, C3–H4; formed O1–H4
energy change 15.3 kcal/mol

CSC(C)[O:3][C:2](C)=[CH2:1]>>CSC(C)[OH:3].C[C:2]#[CH:1]
broken C1–H4, C2–O3; formed O3–H4
energy change 30.9 kcal/mol

CC(=[CH2:1])[O:2][CH:3](C)[S:4][CH3:5]>>CC([CH2:1][CH3:5])=[O:2].C[CH:3]=[S:4]
broken O2–C3, S4–C5; formed C1–C5
energy change 2.2 kcal/mol

C=[C:1]([CH3:2])[O:3]C(C)SC>>C=[C:1]=[CH2:2].CSC(C)[OH:3]
broken C1–O3, C2–H4; formed O3–H4
energy change 32.2 kcal/mol

NC=[C:1]=C1NC[C:2](O)([OH:3])[CH:4]1N>>N/C=[CH:1]/C(NC[C:2](O)=[O:3])=[CH:4]\N
broken C2–C4, O3–H5; formed C1–H5
energy change -20.4 kcal/mol

NC=[C:1]=C1C(N)C(O)(O)C[NH:2]1>>N/C=[CH:1]/C1=[N:2]CC(O)(O)C1N
broken N2–H3; formed C1–H3
energy change -22.4 kcal/mol

NC=[C:1]=C1N[CH2:2]C(O)(O)C1N>>N/C=[CH:1]/[C-]1[NH+]=[CH:2]C(O)(O)C1N
broken C2–H3; formed C1–H3
energy change 14.0 kcal/mol

N[CH:3]1C(O)(O)CN[C:2]1=C=C[NH2:1]>>N[CH2:3]C(O)(O)CN[C:2]#CC=[NH:1]
broken N1–H4, C2–C3; formed C3–H4
energy change 16.4 kcal/mol

NC=C=C1N[CH2:1][C:2](O)([OH:3])C1N>>NC=C=C(N[CH3:1])C(N)[C:2](O)=[O:3]
broken C1–C2, O3–H4; formed C1–H4
energy change -3.6 kcal/mol